Calculated start, saddle point and product (gas phase, electronic energies; from a machine-learned potential, ±0.7 kcal/mol)

CC/C(N)=C(\O)C(C)=O → CCC(=N)/C(O)=C(/C)O ([1,5] hydrogen shift)

20
reactant, positions in Å
C -0.29 2.06 -1.60
C -1.02 0.72 -1.53
C -0.87 0.09 -0.18
N -1.88 0.29 0.69
C 0.26 -0.59 0.17
O 1.29 -0.68 -0.78
C 0.51 -1.08 1.50
C 1.85 -1.71 1.77
O -0.33 -1.00 2.40
H -0.44 2.53 -2.57
H 0.78 1.91 -1.44
H -0.66 2.74 -0.83
H -0.62 0.04 -2.29
H -2.08 0.85 -1.74
H -1.76 -0.05 1.64
H -2.66 0.87 0.43
H 1.37 -1.59 -1.06
H 2.66 -1.07 1.43
H 1.94 -2.66 1.24
H 1.94 -1.90 2.84

20
transition state, 9 kcal/mol above the reactant
C -0.26 2.07 -1.63
C -1.05 0.77 -1.55
C -0.90 0.12 -0.20
N -1.83 0.18 0.71
C 0.31 -0.54 0.14
O 1.35 -0.57 -0.79
C 0.48 -1.04 1.42
C 1.76 -1.70 1.83
O -0.46 -0.97 2.30
H -0.39 2.54 -2.61
H 0.80 1.88 -1.48
H -0.60 2.78 -0.87
H -0.70 0.08 -2.32
H -2.11 0.95 -1.73
H -1.34 -0.40 1.74
H -2.68 0.67 0.46
H 1.40 -1.45 -1.16
H 2.62 -1.17 1.42
H 1.79 -2.72 1.46
H 1.81 -1.73 2.92

20
product, 6 kcal/mol relative to the reactant
C -0.23 2.16 -1.50
C -1.02 0.86 -1.55
C -0.96 0.13 -0.23
N -1.94 0.11 0.61
C 0.28 -0.54 0.13
O 1.31 -0.50 -0.81
C 0.48 -1.11 1.35
C 1.75 -1.75 1.77
O -0.47 -1.14 2.28
H -0.30 2.69 -2.44
H 0.82 1.96 -1.29
H -0.61 2.81 -0.71
H -0.61 0.22 -2.34
H -2.06 1.05 -1.79
H -1.28 -0.69 1.89
H -2.75 0.62 0.26
H 1.39 -1.37 -1.21
H 2.55 -1.53 1.08
H 1.61 -2.83 1.83
H 2.02 -1.40 2.76

Changing bonds at start, saddle and product (Å; atoms numbered as listed): N4–H15 1.01, 1.27, 1.66; O9–H15 1.88, 1.19, 1.00


Cc1ccc(-c2cncs2)cc1 → Cc1ccc(C=C=NC=S)cc1

21
reactant, positions in Å
C 1.20 2.69 -0.78
C 1.25 1.58 0.02
S 2.57 1.75 1.11
C 2.94 3.28 0.41
N 2.16 3.64 -0.56
C 0.36 0.41 0.02
C -0.28 0.01 -1.15
C -1.14 -1.07 -1.15
C -1.39 -1.80 0.01
C -2.30 -2.99 0.00
C -0.74 -1.41 1.18
C 0.12 -0.32 1.19
H 0.45 2.85 -1.54
H 3.77 3.86 0.76
H -0.09 0.55 -2.07
H -1.63 -1.36 -2.07
H -2.99 -2.95 -0.84
H -1.74 -3.92 -0.08
H -2.89 -3.04 0.92
H -0.92 -1.95 2.10
H 0.59 -0.02 2.12

21
transition state, 96 kcal/mol above the reactant
C 1.60 2.62 -0.09
C 1.09 1.50 -0.41
S 3.75 1.64 1.52
C 3.46 3.17 0.97
N 2.40 3.59 0.22
C 0.16 0.42 -0.35
C -0.31 -0.20 -1.52
C -1.19 -1.26 -1.43
C -1.59 -1.77 -0.19
C -2.50 -2.95 -0.11
C -1.09 -1.16 0.97
C -0.24 -0.08 0.90
H 0.60 2.79 -0.76
H 4.15 3.97 1.21
H 0.02 0.18 -2.48
H -1.56 -1.72 -2.34
H -3.22 -2.95 -0.92
H -1.93 -3.88 -0.18
H -3.04 -2.97 0.83
H -1.39 -1.55 1.94
H 0.14 0.39 1.80

21
product, 44 kcal/mol relative to the reactant
C 1.56 2.43 0.11
C 0.91 1.82 -0.85
S 3.62 1.56 2.58
C 3.28 2.85 1.67
N 2.08 3.06 1.02
C 0.10 0.61 -0.64
C -0.71 0.14 -1.67
C -1.51 -0.98 -1.48
C -1.51 -1.67 -0.27
C -2.36 -2.90 -0.08
C -0.69 -1.20 0.75
C 0.11 -0.08 0.58
H 1.00 2.22 -1.85
H 3.95 3.70 1.59
H -0.73 0.67 -2.61
H -2.13 -1.33 -2.30
H -3.09 -3.00 -0.88
H -1.74 -3.80 -0.06
H -2.89 -2.86 0.87
H -0.67 -1.72 1.70
H 0.75 0.25 1.39

Bond lengths, start to saddle to product (Å; atoms in order): C1–H13 1.08, 1.22, 2.05; C2–S3 1.72, 3.29, 4.38; C2–H13 2.17, 1.43, 1.08